Calculated barriers (gas phase, no zero-point energy; from a machine-learned potential)

reactant: NCOC(=O)OCC1CC1
product: C=N.O=C(O)OCC1CC1
barrier: 116 ± 3 kJ/mol

reactant: NCOC(=O)OCC1CC1
product: C=O.NC(=O)OCC1CC1
barrier: 222 ± 3 kJ/mol

reactant: NCOC(=O)OCC1CC1
product: C=CCCOC(=O)OCN
barrier: 312 ± 3 kJ/mol

reactant: NCOC(=O)OCC1CC1
product: CC/C=C/OC(=O)OCN
barrier: 337 ± 9 kJ/mol

reactant: NCOC(=O)OCC1CC1
product: C=C1CC1.NCOC(=O)O
barrier: 354 ± 3 kJ/mol